Lowest calculated barriers found (electronic energies, gas phase; products apart; from a machine-learned potential, ±0.03 eV)

product, barrier, reaction energy (eV)

# C=C(C)N(C)OP
CC1CPON1C	2.31	-0.88
# C=CC(C)(SC)C(=C)N=C
C=CC(C)(SC)C1=NCC1	1.61	-0.04  (ring closure (ring of 4))
C=C/C(C)=C(/C)N=C.C=S	1.71	0.92
CS[C@]1(C)C2=NCC[C@H]1C2	2.40	1.19
C=N[C@]12CC[C@H]1[C@@]2(C)SC	2.40	0.34
C#C.C=N/C(C)=C(/C)SC	3.07	1.62  (loss of acetylene)
C=C=C(C)SC.C=C=NC	3.39	1.60
C=NC1=CCCC1(C)SC	4.46	-0.87